Loss of ethanol: 6 computed examples (electronic energies, gas phase; products apart; closed-shell steps only)

barrier, reaction energy in kcal/mol
CCOC1(S)NO1 | CCO.S=C1NO1 | 37.7 ± 0.5 | 16.4 ± 0.5
CCONC(C)F | CC(=N)F.CCO | 78.7 ± 0.5 | -26.2 ± 0.5
CC[C@@](O)(CCl)[C@@H](C)O | CCC(=O)CCl.CCO | 92.4 ± 0.6 | 17.8 ± 0.6
CC[C@@H](O)[C@H](C)O | CCC=O.CCO | 100.0 ± 0.3 | 17.8 ± 0.3
C[C@@H](O)[C@@H](O)c1ccncc1 | CCO.O=Cc1ccncc1 | 100.2 ± 0.8 | 18.0 ± 0.8
C[C@@H](O)[C@H](O)C1CC1 | CCO.O=CC1CC1 | 100.4 ± 0.3 | 16.4 ± 0.3